Calculated reactions, lowest barriers found (gas phase, electronic energies; reactants and products apart; closed-shell steps only)

Reactant: C/C(O)=C(/C)C(C)(C)C
Product: CC(=O)C(C)C(C)(C)C
Barrier: 56.4 ± 0.4 kcal/mol
Reaction energy: -16.4 ± 0.4 kcal/mol

Reactant: C/C(O)=C(/C)C(C)(C)C
Product: C[C@@H](O)[C@@]1(C)CC1(C)C
Barrier: 75.9 ± 2.0 kcal/mol
Reaction energy: +4.0 ± 0.4 kcal/mol

Reactant: C/C(O)=C(/C)C(C)(C)C
Product: C=C(O)C(C)C(C)(C)C
Barrier: 76.4 ± 0.4 kcal/mol
Reaction energy: -4.8 ± 0.4 kcal/mol

Reactant: C/C(O)=C(/C)C(C)(C)C
Product: C.C=C(O)C(C)=C(C)C
Barrier: 77.3 ± 0.4 kcal/mol
Reaction energy: +13.8 ± 0.4 kcal/mol

Reactant: C/C(O)=C(/C)C(C)(C)C
Product: C.CC(=C=O)C(C)(C)C
Barrier: 91.4 ± 0.4 kcal/mol
Reaction energy: +8.4 ± 0.4 kcal/mol

Reactant: C/C(O)=C(/C)C(C)(C)C
Product: C/C=C(/C)O.C=C(C)C
Barrier: 105.5 ± 0.4 kcal/mol
Reaction energy: +15.2 ± 0.4 kcal/mol


Reactant: CSC(C)(C=O)NS
Product: C/C(=C/O)NS.C=S
Barrier: 41.4 ± 0.6 kcal/mol
Reaction energy: +37.0 ± 0.6 kcal/mol


Reactant: S=C1OC=C2CCC2O1
Product: O=C=S.O=CC1=CCC1
Barrier: 29.1 ± 0.6 kcal/mol
Reaction energy: -18.1 ± 0.6 kcal/mol

Reactant: S=C1OC=C2CCC2O1
Product: O=C1CC/C1=C/OC=S
Barrier: 71.4 ± 0.7 kcal/mol
Reaction energy: -1.4 ± 0.6 kcal/mol

Reactant: S=C1OC=C2CCC2O1
Product: S=C1OC2=CCCC2O1
Barrier: 86.4 ± 0.6 kcal/mol
Reaction energy: -23.6 ± 0.6 kcal/mol


Reactant: C=C(CC1=CS1)C(N)=O
Product: NC(=O)[C@@]12CC(=S)[C@@H]1C2
Barrier: 27.6 ± 0.8 kcal/mol
Reaction energy: -21.8 ± 0.7 kcal/mol

Reactant: C=C(CC1=CS1)C(N)=O
Product: C=C(CC=C=S)C(N)=O
Barrier: 32.2 ± 0.6 kcal/mol
Reaction energy: -26.3 ± 0.7 kcal/mol

Reactant: C=C(CC1=CS1)C(N)=O
Product: C=C(CC1=CS1)C(=N)O
Barrier: 46.4 ± 0.6 kcal/mol
Reaction energy: +11.6 ± 0.6 kcal/mol

Reactant: C=C(CC1=CS1)C(N)=O
Product: NC(=O)C1=C[S+]2C[C-]2C1
Barrier: 50.2 ± 0.6 kcal/mol
Reaction energy: +11.8 ± 0.6 kcal/mol


Reactant: C1CN(CC2CN=N2)CO1
Product: C=N/N=C/CN1CCOC1
Barrier: 34.3 ± 0.7 kcal/mol
Reaction energy: -10.3 ± 0.7 kcal/mol

Reactant: C1CN(CC2CN=N2)CO1
Product: C=CCN1CCOC1.N#N
Barrier: 34.4 ± 2.1 kcal/mol
Reaction energy: -56.8 ± 0.7 kcal/mol

Reactant: C1CN(CC2CN=N2)CO1
Product: C=CN(CO)CC1CN=N1
Barrier: 83.6 ± 0.7 kcal/mol
Reaction energy: -1.1 ± 0.7 kcal/mol


Reactant: NC(=C=O)NO.[SiH3]N1CC1
Product: O=C=C(NO)NCCN[SiH3]
Barrier: 62.5 ± 0.7 kcal/mol
Reaction energy: -30.1 ± 0.7 kcal/mol


Reactant: CC(=O)C(=O)Cl.CC1N=C(F)S1
Product: CC1=N[C@@](F)([C@](C)(O)C(=O)Cl)S1
Barrier: 41.9 ± 0.8 kcal/mol
Reaction energy: -16.5 ± 0.8 kcal/mol

Reactant: CC(=O)C(=O)Cl.CC1N=C(F)S1
Product: CC1=N[C@@](F)(O[C@H](C)C(=O)Cl)S1
Barrier: 43.3 ± 0.8 kcal/mol
Reaction energy: -13.7 ± 0.8 kcal/mol


Reactant: CC1=C(CS)C(=S)SC1
Product: CC1=C2CSC2(S)SC1
Barrier: 42.1 ± 0.6 kcal/mol
Reaction energy: +25.6 ± 0.6 kcal/mol

Reactant: CC1=C(CS)C(=S)SC1
Product: CC1C=[S+]C([S-])=C1CS
Barrier: 52.4 ± 0.6 kcal/mol
Reaction energy: +41.7 ± 2.1 kcal/mol

Reactant: CC1=C(CS)C(=S)SC1
Product: C=C1CSC(S)=C1CS
Barrier: 52.4 ± 0.7 kcal/mol
Reaction energy: +15.6 ± 0.6 kcal/mol

Reactant: CC1=C(CS)C(=S)SC1
Product: C=C(C)C(CS)=C1SS1
Barrier: 53.5 ± 0.7 kcal/mol
Reaction energy: +35.7 ± 0.6 kcal/mol

Reactant: CC1=C(CS)C(=S)SC1
Product: C=C1C(=S)SC=C1C.S
Barrier: 69.8 ± 0.7 kcal/mol
Reaction energy: +21.8 ± 0.6 kcal/mol

Reactant: CC1=C(CS)C(=S)SC1
Product: Cc1csc(S)c1CS
Barrier: 82.4 ± 0.6 kcal/mol
Reaction energy: -1.0 ± 0.6 kcal/mol

Reactant: CC1=C(CS)C(=S)SC1
Product: C=S.CC1=CC(=S)SC1
Barrier: 87.4 ± 0.6 kcal/mol
Reaction energy: +30.5 ± 0.6 kcal/mol